Isomers by computed energy, kcal/mol (gas phase, no zero-point energy; best shapes found)

isomer,energy
C=C(N)N/C=C(/F)[SiH](O)Cl,0.0
N[C@]12C[Si@@H](O)[C@@](F)(Cl)[C@H]1N2,28.7 ± 0.7
N[C@H]1C(=[NH2+])C[Si@@H]([O-])[C@@]1(F)Cl,35.8 ± 0.7
CC1(N)C2[NH+]1[SiH]([O-])C2(F)Cl,47.9 ± 0.7
N[C@]12C[Si@@H]([O-])[F+][C@H](Cl)[C@H]1N2,62.1 ± 0.7

isomer,energy
C[SiH]1CCNC1,0.0
C=NC[SiH](C)C,7.1 ± 0.4
C=[N+]([CH2-])[SiH](C)C,26.9 ± 0.4
[CH]NC[SiH](C)C,43.9 ± 0.4
C=[NH+]C[Si-](C)C,57.7 ± 2.1